Calculated reaction energies (gas phase, no zero-point energy; reactants and products apart; machine-learned potential, ±0.7 kcal/mol)

C=C(C)CC(=O)N=[N+]=[N-].N

| product | reaction energy (kcal/mol) | kind |
|---|---|---|
| C=C(C)CC(N)=O.[N-]=[N+]=N | -4.1 |  |
| C=C(C)CC(N)(O)N=[N+]=[N-] | -0.9 | addition |